Lowest calculated barriers found (gas phase, no zero-point energy; products apart; closed-shell steps only; from a machine-learned potential)

C=C(O)C(C)(O)CN
1. C/C(O)=C(\C)O.C=N; Ea = 232 ± 2 kJ/mol   energy change 111 ± 2 kJ/mol
2. C/C(O)=C(/C)O.C=N; Ea = 235 ± 2 kJ/mol   energy change 127 ± 2 kJ/mol
3. CC(=O)C(C)(O)CN; Ea = 269 ± 2 kJ/mol   energy change -44 ± 2 kJ/mol  ([1,3] hydrogen shift)
4. C[C@]1(CN)O[C@@]1(C)O; Ea = 276 ± 2 kJ/mol   energy change 24 ± 2 kJ/mol
5. C#CC(C)(O)CN.O; Ea = 367 ± 2 kJ/mol   energy change 142 ± 2 kJ/mol  (loss of water)
6. C=CO.CC(=O)CN; Ea = 394 ± 2 kJ/mol   energy change 78 ± 2 kJ/mol
7. C=C(O)C(C)=O.CN; Ea = 414 ± 2 kJ/mol   energy change 55 ± 2 kJ/mol  (loss of methylamine)
8. C=C(O)C(C)O.C=N; Ea = 472 ± 2 kJ/mol   energy change 126 ± 2 kJ/mol
CC#CC1(C#N)CN1
1. C=C=C1C(=N)C12CN2; Ea = 306 ± 2 kJ/mol   energy change 213 ± 2 kJ/mol
2. CC#CC1=NC1.[C-]#[NH+]; Ea = 319 ± 2 kJ/mol   energy change 188 ± 2 kJ/mol
3. C=NC(C#N)C#CC; Ea = 328 ± 3 kJ/mol   energy change -23 ± 2 kJ/mol
4. C/C=C1/N2CC12C#N; Ea = 364 ± 2 kJ/mol   energy change 45 ± 2 kJ/mol
5. CC#CC12CN1C2=N; Ea = 393 ± 2 kJ/mol   energy change 128 ± 2 kJ/mol
Cl[C@@H]1C[C@](Cl)(Br)S1
1. Cl[C-]1CC(Cl)[S+]1Br; Ea = 177 ± 9 kJ/mol   energy change 101 ± 2 kJ/mol  ([1,2] shift of a group)
2. Br.ClC1=CC(Cl)S1; Ea = 183 ± 2 kJ/mol   energy change 82 ± 2 kJ/mol  (loss of hydrogen bromide)
3. Cl.ClC1(Br)C=CS1; Ea = 226 ± 2 kJ/mol   energy change 93 ± 2 kJ/mol  (loss of hydrogen chloride)
4. S=C(Cl)CC(Cl)Br; Ea = 286 ± 9 kJ/mol   energy change -17 ± 2 kJ/mol
5. Cl[C@H]1S[C@@]1(Cl)CBr; Ea = 292 ± 9 kJ/mol   energy change -5 ± 2 kJ/mol
CC1=N[C@@H](C)[Si@H]1C
1. C/C=N/C(C)=[SiH]\C; Ea = 147 ± 2 kJ/mol   energy change 90 ± 2 kJ/mol  (ring opening)
2. C/C=[N+]1/C(C)[Si-]1C; Ea = 245 ± 2 kJ/mol   energy change 89 ± 2 kJ/mol
3. C=C1N[C@@H](C)[Si@H]1C; Ea = 287 ± 2 kJ/mol   energy change 24 ± 2 kJ/mol  ([1,3] hydrogen shift)
4. C=CN1[C@@H](C)[Si@H]1C; Ea = 305 ± 2 kJ/mol   energy change 39 ± 2 kJ/mol
N[C@@]1(F)S[C@@H]2CN21
1. N/C(F)=N/CC=S; Ea = 60 ± 2 kJ/mol   energy change -97 ± 2 kJ/mol
2. F.N=C1SC2CN12; Ea = 163 ± 2 kJ/mol   energy change 40 ± 2 kJ/mol  (loss of hydrogen fluoride)
3. C1=NC1.NC(F)=S; Ea = 208 ± 2 kJ/mol   energy change 65 ± 2 kJ/mol  (retro-[2+2] cycloaddition)
CC1(ON)C=CSN1
1. Cc1ccsn1.NO; Ea = 147 ± 2 kJ/mol   energy change -53 ± 2 kJ/mol
2. CC1=CCSN1.N=O; Ea = 192 ± 3 kJ/mol   energy change 124 ± 9 kJ/mol
3. CC1(ON)CC=S=N1; Ea = 247 ± 3 kJ/mol   energy change 67 ± 2 kJ/mol  ([1,4] hydrogen shift)
CC1C(=N)CCP1C
1. C=PCC/C(N)=C/C; Ea = 206 ± 2 kJ/mol   energy change 116 ± 2 kJ/mol
2. CC1C(N)=CCP1C; Ea = 285 ± 2 kJ/mol   energy change 6 ± 2 kJ/mol  ([1,3] hydrogen shift)
3. CCP(C)CCC#N; Ea = 395 ± 3 kJ/mol   energy change 9 ± 2 kJ/mol
4. CCP(C)C(C)C#N; Ea = 401 ± 2 kJ/mol   energy change -2 ± 2 kJ/mol
CO/C(=C\F)C(C)F
1. C=C/C(=C/F)OC.F; Ea = 245 ± 2 kJ/mol   energy change 52 ± 2 kJ/mol  (loss of hydrogen fluoride)
2. C=[O+][C-](CF)C(C)F; Ea = 257 ± 2 kJ/mol   energy change 176 ± 2 kJ/mol  ([1,4] hydrogen shift)
3. CO[C@]1(F)[C@H](C)[C@@H]1F; Ea = 273 ± 2 kJ/mol   energy change 30 ± 2 kJ/mol
4. C[C@H](F)C(=O)[C@@H](C)F; Ea = 345 ± 9 kJ/mol   energy change -103 ± 2 kJ/mol  ([1,3] shift of a group)
5. CC(F)=C=CF.CO; Ea = 358 ± 2 kJ/mol   energy change 135 ± 2 kJ/mol  (loss of methanol)